Calculated reactions, lowest barriers found (electronic energies, gas phase; reactants and products apart; closed-shell steps only)

**COC(C)(C)SCN**

| product | reaction energy (kJ/mol) | barrier (kJ/mol) | kind |
|---|---|---|---|
| C=N.COC(C)(C)S | 79 ± 2 | 197 ± 2 |  |
| COC(C)(C)[NH2+]C[S-] | 89 ± 2 | 221 ± 2 | [1,3] shift of a group |
| C=C(C)OC.NCS | 70 ± 2 | 230 ± 2 |  |
| C=C(C)SCN.CO | 66 ± 2 | 267 ± 2 | loss of methanol |
| C=O.CC(C)SCN | 43 ± 2 | 358 ± 9 | loss of formaldehyde |


**C[C@@H]1C[C@@H]1ON.FC#CC12[CH-][S+]1O2**

| product | reaction energy (kJ/mol) | barrier (kJ/mol) | kind |
|---|---|---|---|
| C[C@@H]1C[C@@H]1OC(F)=C=C1OS[C@H]1N | -300 ± 4 | 182 ± 9 |  |


**COC1NC(C)=CS1**

| product | reaction energy (kJ/mol) | barrier (kJ/mol) | kind |
|---|---|---|---|
| CO.Cc1cscn1 | -15 ± 2 | 178 ± 3 | loss of methanol |
| CS/C=C(/C)NC=O | -50 ± 3 | 267 ± 3 |  |
| CO/C=N\C(C)C=S | 67 ± 2 | 289 ± 2 |  |
| COC/N=C(/C)C=S | 93 ± 2 | 352 ± 3 |  |


**O=C1CN2[SiH2]C12Br**

| product | reaction energy (kJ/mol) | barrier (kJ/mol) | kind |
|---|---|---|---|
| C=N[SiH2]C(Br)=C=O | -108 ± 2 | 66 ± 2 |  |
| O=C1[SiH2]CN=C1Br | -95 ± 2 | 170 ± 2 |  |
| C=[N+]1[SiH-]C1(Br)C=O | 33 ± 2 | 229 ± 2 |  |